Lowest calculated barriers found (gas phase, no zero-point energy; products apart; closed-shell steps only; from a machine-learned potential)

[BH3-][O+]1CC1C(F)(F)F
→ BOC(C)C(F)(F)F: barrier 39.8 ± 0.6 kcal/mol; reaction energy -68.0 ± 0.6 kcal/mol
→ BOCCC(F)(F)F: barrier 45.5 ± 0.6 kcal/mol; reaction energy -67.2 ± 0.6 kcal/mol
→ BO.C=CC(F)(F)F: barrier 47.2 ± 0.6 kcal/mol; reaction energy -50.7 ± 0.6 kcal/mol
→ FC(F)(F)C12[BH2-][O+]1C2.[H][H]: barrier 59.0 ± 0.6 kcal/mol; reaction energy 18.2 ± 0.6 kcal/mol  (loss of hydrogen)
→ FC(F)(F)[C@@H]1[C@H]2[BH2-][O+]21.[H][H]: barrier 63.0 ± 0.6 kcal/mol; reaction energy 19.4 ± 0.6 kcal/mol  (loss of hydrogen)
→ [BH3-][O+]1CC(F)C1(F)F: barrier 71.3 ± 0.6 kcal/mol; reaction energy 2.0 ± 0.6 kcal/mol
→ F.[BH3-][O+]1CC1=C(F)F: barrier 87.1 ± 0.6 kcal/mol; reaction energy 48.6 ± 0.6 kcal/mol  (loss of hydrogen fluoride)

* * *

CO[C@@H](Cl)O[C@@](O)(F)ON
→ COC(Cl)OC(=O)ON.F: barrier 36.0 ± 0.7 kcal/mol; reaction energy 0.1 ± 0.7 kcal/mol  (loss of hydrogen fluoride)
→ COC(O)Cl.NOC(=O)F: barrier 44.1 ± 0.7 kcal/mol; reaction energy 2.9 ± 0.7 kcal/mol
→ COC(Cl)OC(=O)F.NO: barrier 45.1 ± 0.7 kcal/mol; reaction energy 8.1 ± 0.7 kcal/mol
→ COC(O)(F)ON.O=CCl: barrier 77.9 ± 0.7 kcal/mol; reaction energy 4.8 ± 0.7 kcal/mol

* * *

C[C@@H]1CO[C@@](C)(F)[C@@H]1[SiH3]
→ C=C1OC[C@@H](C)[C@H]1[SiH3].F: barrier 45.8 ± 0.6 kcal/mol; reaction energy 20.0 ± 0.6 kcal/mol  (loss of hydrogen fluoride)
→ C/C(F)=C/C(C)CO[SiH3]: barrier 59.5 ± 0.6 kcal/mol; reaction energy -4.5 ± 0.6 kcal/mol
→ C=C(F)[C@H]([SiH3])[C@H](C)CO: barrier 75.1 ± 0.6 kcal/mol; reaction energy 21.6 ± 0.6 kcal/mol
→ CC(=O)[C@H]([SiH3])[C@H](C)CF: barrier 79.3 ± 0.6 kcal/mol; reaction energy 4.5 ± 0.6 kcal/mol
→ C/C(F)=C(/[SiH3])C(C)CO: barrier 83.2 ± 0.6 kcal/mol; reaction energy 17.8 ± 0.6 kcal/mol
→ C=C(C)[C@@H]([SiH3])[C@@](C)(O)F: barrier 86.9 ± 0.6 kcal/mol; reaction energy 8.0 ± 0.6 kcal/mol
→ C[C@H](F)[C@H]([SiH3])[C@H](C)C=O: barrier 96.6 ± 2.1 kcal/mol; reaction energy 8.5 ± 0.6 kcal/mol
→ C=C(F)OCC(C)C[SiH3]: barrier 107.1 ± 0.7 kcal/mol; reaction energy 23.2 ± 0.6 kcal/mol

* * *

C/C=C1/NC1(C)CBr
→ Br.C=C(C)N=C=CC: barrier 57.2 ± 0.7 kcal/mol; reaction energy 7.6 ± 0.6 kcal/mol  (loss of hydrogen bromide)
→ C/C=C/N=C(/C)CBr: barrier 67.5 ± 0.6 kcal/mol; reaction energy -19.5 ± 0.6 kcal/mol